Calculated reactions (gas phase, electronic energies; ±0.7 kcal/mol)

reactant: CC(C)(F)C([O:3][CH2:2][CH2:1]C)=[O:4]
product: CC(C)(F)C(=[O:3])[OH:4].C[CH:1]=[CH2:2]
bonds: broken C1–H5, C2–O3; formed O4–H5
barrier: 53 kcal/mol

reactant: CCCOC(=O)[C:1](C)([CH3:2])[F:3]
product: CCCOC(=O)[C:1](C)=[CH2:2].[FH:3]
bonds: broken C1–F3, C2–H4; formed F3–H4
barrier: 62 kcal/mol

reactant: CCC[O:1][C:2](=O)[C:3](C)(C)F
product: CCC[O:1][C:3](C)(C)F.[O+]#[C-:2]
bonds: broken O1–C2, C2–C3; formed O1–C3
barrier: 100 kcal/mol

reactant: CC[CH2:1][O:2][C:3](C(C)(C)F)=[O:4]
product: CC(C)(F)[C:3][OH:4].CC[CH:1]=[O:2]
bonds: broken C1–H5, O2–C3; formed O4–H5
barrier: 104 kcal/mol